Computed reactant, transition state and product (gas phase, electronic energies; machine-learned potential, ±0.4 kcal/mol)

CCC(C)(CC)CC=O → C=C(CC)CC.C=CO

Reactant (Å):
C 2.27 0.06 0.29
C 0.97 0.83 0.47
C -0.32 0.14 0.00
C -0.36 0.04 -1.52
C -0.51 -1.24 0.66
C 0.14 -2.44 -0.04
C -1.52 1.00 0.48
C -1.43 2.44 0.06
O -2.01 2.90 -0.90
H 2.42 -0.27 -0.74
H 3.12 0.69 0.56
H 2.30 -0.82 0.93
H 0.86 1.09 1.53
H 1.07 1.78 -0.07
H -1.28 -0.45 -1.85
H 0.48 -0.52 -1.91
H -0.35 1.04 -1.97
H -1.58 -1.44 0.72
H -0.15 -1.18 1.69
H -0.03 -3.34 0.55
H 1.21 -2.32 -0.16
H -0.30 -2.60 -1.02
H -2.44 0.59 0.07
H -1.56 0.96 1.57
H -0.79 3.10 0.68

Transition state (Å), 57.0 kcal/mol above it:
C 2.42 -0.16 0.09
C 1.15 0.63 0.41
C -0.11 -0.00 -0.14
C -0.40 0.21 -1.50
C -0.66 -1.24 0.53
C -0.02 -2.53 0.03
C -1.63 1.36 0.95
C -1.36 2.42 0.13
O -1.67 2.39 -1.12
H 2.49 -0.38 -0.98
H 3.30 0.43 0.36
H 2.47 -1.09 0.63
H 1.06 0.74 1.49
H 1.24 1.63 -0.01
H -1.03 -0.52 -2.00
H 0.40 0.62 -2.12
H -1.15 1.30 -1.47
H -1.73 -1.30 0.33
H -0.54 -1.15 1.61
H -0.48 -3.39 0.52
H 1.05 -2.57 0.24
H -0.15 -2.64 -1.04
H -2.40 0.66 0.67
H -1.32 1.38 1.99
H -0.71 3.22 0.48

Product (Å), at 23.2 kcal/mol:
C 2.48 -0.44 0.06
C 1.26 0.45 -0.17
C 0.06 -0.28 -0.70
C -0.52 0.07 -1.85
C -0.47 -1.44 0.12
C 0.02 -2.79 -0.40
C -1.73 1.79 1.83
C -1.48 2.84 1.05
O -1.18 2.81 -0.27
H 2.78 -0.93 -0.86
H 3.32 0.16 0.41
H 2.29 -1.20 0.81
H 0.99 0.92 0.78
H 1.52 1.26 -0.85
H -1.40 -0.45 -2.22
H -0.12 0.87 -2.46
H -1.13 1.90 -0.57
H -1.56 -1.42 0.09
H -0.17 -1.31 1.16
H -0.39 -3.60 0.20
H 1.10 -2.86 -0.38
H -0.30 -2.94 -1.43
H -1.72 0.78 1.45
H -1.96 1.95 2.87
H -1.50 3.86 1.42

Bond lengths, start to saddle to product (Å; atoms in order): C3–C7 1.55, 2.31, 3.73; C4–H17 1.09, 1.33, 2.31; O9–H17 2.71, 1.25, 0.97